Calculated reaction energies (gas phase, electronic energies; relative to separate molecules; ±0.03 eV)

reaction, reaction energy (eV)
CCBNC.SC[Si]1(Cl)CO1 >> CC[BH-]1CO[Si](Cl)(CS)[NH+]1C  -1.92
CCBNC.SC[Si]1(Cl)CO1 >> CNB[C@H](C)[Si@](Cl)(CS)OC  -2.19